Addition, calculated barrier and reaction energy (electronic energies, gas phase; relative to separate molecules; closed-shell steps only; machine-learned potential, ±3 kJ/mol)

barrier, reaction energy in kJ/mol
C=CCBr.CBC | CB(C)CCCBr | 6 | -144
NC(=O)CBr.O=CO | NC(O)(CBr)OC=O | 55 | 14
O=C(O)CBr.O=CO | O=C(CBr)OC(O)O | 55 | -1
C=[N+](C)[O-].[SiH3]CBr | CN(C)O[SiH2]CBr | 59 | -219
BO.C#CCCBr | OB/C=C/CCBr | 67 | -207
C=C(C)CBr.C=CO | CC(C)(CBr)CC=O | 117 | -128
FB(F)F.O=C(O)CCBr | O/C(CCBr)=[O+]\[B-](F)(F)F | 118 | -56
Br.Cc1ccc(CBr)cc1 | C[C@H]1C=C[C@@](Br)(CBr)C=C1 | 158 | 57
BrCc1ccco1.S | S[C@@H]1C=C[C@@H](CBr)O1 | 168 | -7
C=C(S)P(C)O.N[C@@H]1C(=O)[C@H]1N | CP(O)[C@@](C)(S)OC1=C(N)[C@@H]1N | 183 | -10
C=CO.COc1ccc(CBr)cc1 | COC1=CC=C(CBr)CC1CC=O | 184 | -10
C=COC.O=C(O)CCBr | COCCOC(=O)CCBr | 187 | -43
BO.Clc1ccc(CBr)cc1 | OBC1C=C(CBr)CC=C1Cl | 189 | -11
C=C(C)CBr.C=CO | C=COC(C)(C)CBr | 191 | -65
Br.N#Cc1ccc(CBr)cc1 | N#CC1=CC=C(CBr)C(Br)C1 | 192 | 38
C=CC=C.CC(=O)NCBr | C=CC(C)OC(=C)NCBr | 193 | 39
C#[N+][O-].N#CCBr | N#CC(Br)/C=N\O | 200 | -130
C#N.CS(=O)CBr | C[S+]([CH-]Br)OC=N | 202 | 58
C1=CCC=C1.CC(=O)NCBr | O=C(CC1C=CCC1)NCBr | 204 | -78
C#CCBr.Oc1ccccc1 | BrC/C=C/Oc1ccccc1 | 206 | -129
N#CCBr.c1ccoc1 | BrC=C=NC1CC=CO1 | 210 | 83
BrCc1cccs1.C#N | C=NC1C=CS/C1=C\Br | 214 | 77
C=CN(C)C.OCCCBr | CN(C)CCOCCCBr | 268 | -39
C=CN(C)C.OCBr | C[NH+](C)[CH-]CC(O)Br | 277 | 130
C=CC(=C)C.CC(C)CBr | C=C(C)CCC(Br)C(C)C | 365 | -90